Easiest reactions found, calculated (gas phase, no zero-point energy; products apart; machine-learned potential)

CCC1(C)N=C=NNS1

| product | barrier (kJ/mol) | reaction energy (kJ/mol) |
|---|---|---|
| CCC(C)(N=C=[N-])[S+]=N | 19 ± 3 | +1 ± 9 |
| CCC(C)=S.N#CN=N | 46 ± 3 | -30 ± 3 |

FOCN1C=CC=C=N1

| product | barrier (kJ/mol) | reaction energy (kJ/mol) |
|---|---|---|
| N#C/C=C\C=N\COF | 14 ± 3 | -238 ± 3 |